[1,5] hydrogen shift, calculated (gas phase, no zero-point energy; reactants and products apart; closed-shell steps only; ±0.03 eV)

(barrier, reaction energy; eV)
- CC(C)[C@H]1[C@H]2[C@H](Cc3ccccc3)[C@@H]12 → CC(C)[C@H]1[C@H]2[C@H](CC3=C=CC=CC3)[C@@H]12: 4.70, 3.28
- CC1=CSC=C=C1S → CC1=C(S)C#CSC1: 2.89, 1.02
- C/C=N\C(C)=C/CC → C=C/N=C(/C)CCC: 1.90, 0.01
- CN/N=C1\C=CCN1C → C/N=N/C1=CCCN1C: 3.94, 0.37
- [SiH3][C@H]1[C@@H]2[C@H](c3ccco3)[C@H]12 → [SiH3][C@@H]1[C@H]2/C(=C3/C=CCO3)[C@@H]12: 4.01, 1.06
- C=C(F)/C(C)=C/CC → C/C=C/C(C)=C(\C)F: 3.09, -0.15
- [BH3-][OH+]CC/C=C\C#N → [BH3-][OH+]C/C=C\C=C=N: 2.96, 0.99
- NC1=C(C(Cl)=C=C=O)C1 → N=C1C/C1=C(\Cl)C=C=O: 0.86, -0.45
- C=C(O)/N=C/C.CC1=CN=NC1 → C=C(O)/N=C/C.Cc1cn[nH]c1: 0.61, -1.09
- C#C/C(F)=C(/Br)CC → C=C=C(F)/C(Br)=C\C: 2.23, 0.11
- CC(=O)C1=NCN=C1O → CC(=O)c1[nH]cnc1O: 1.54, -0.75
- CC#CC(N)CF → C=C=[C-]C([NH3+])CF: 2.74, 2.53
- O=C/C(Cl)=C(/F)C(F)=C=S → O=C=C(Cl)/C(F)=C(/F)C=S: 0.80, -0.21
- C=C1COC(Cl)C(C)=N1 → CC1=NC(C)=C(Cl)OC1: 2.87, -0.01
- C#CC(=S)C1=CC1O → C#C/C(S)=C1C=C\1O: 2.29, 0.03